Calculated start, saddle point and product (electronic energies, gas phase; ±3 kJ/mol)

CC1=C=CNN(CCl)C1O → CC#CC=N.O/C=N/CCl (retro-[4+2] cycloaddition)

Reactant (Å):
C -1.611 0.475 1.752
C -0.893 -0.425 0.803
C -0.112 -1.469 1.085
C 0.837 -1.901 0.219
N 1.465 -0.946 -0.547
N 0.666 0.154 -0.965
C 1.216 1.380 -0.445
Cl 2.664 1.850 -1.382
C -0.766 -0.022 -0.662
O -1.311 -0.995 -1.500
H -2.680 0.505 1.532
H -1.475 0.136 2.776
H -1.240 1.501 1.674
H 1.129 -2.928 0.053
H 2.074 -1.261 -1.282
H 0.491 2.180 -0.567
H 1.539 1.296 0.590
H -1.212 0.960 -0.838
H -1.076 -0.755 -2.401

Transition state (Å), 104 kJ/mol above it:
C -1.634 0.440 1.795
C -0.777 -0.425 0.949
C -0.009 -1.437 1.075
C 0.985 -1.979 0.257
N 1.811 -1.082 -0.211
N 0.489 0.361 -1.218
C 1.068 1.553 -0.670
Cl 2.505 2.016 -1.617
C -0.743 0.060 -0.746
O -1.353 -0.963 -1.459
H -2.668 0.406 1.454
H -1.592 0.121 2.833
H -1.298 1.477 1.736
H 0.948 -3.014 -0.067
H 2.381 -1.440 -0.974
H 0.379 2.395 -0.725
H 1.413 1.404 0.350
H -1.398 0.927 -0.622
H -0.807 -1.085 -2.243

Product (Å), at -105 kJ/mol:
C -1.927 0.367 2.373
C -0.809 -0.369 1.796
C 0.130 -0.963 1.322
C 1.194 -1.733 0.748
N 2.364 -1.243 0.603
N 0.461 0.298 -1.915
C 1.213 1.306 -1.226
Cl 2.094 2.325 -2.406
C -0.794 0.387 -1.819
O -1.622 -0.490 -2.401
H -2.847 0.148 1.835
H -2.066 0.088 3.415
H -1.747 1.440 2.331
H 0.930 -2.747 0.446
H 2.974 -1.936 0.175
H 0.596 1.987 -0.637
H 1.963 0.841 -0.595
H -1.340 1.154 -1.273
H -1.061 -1.120 -2.873

Bond lengths, start to saddle to product (Å; atoms in order): C2–C9 1.52, 1.76, 3.69; N5–N6 1.42, 2.20, 3.51